Computed reactant, transition state and product (gas phase, no zero-point energy; ±2 kJ/mol)

CC1CCOC(C)(C)O1 → C=C(C)OC(C)CCO

23
reactant, positions in Å
C -1.819 0.790 1.862
C -1.035 -0.024 0.862
C -1.816 -0.324 -0.417
C -0.812 -0.467 -1.560
O 0.416 -0.972 -1.055
C 1.076 -0.035 -0.216
C 1.879 0.961 -1.028
C 1.961 -0.849 0.707
O 0.126 0.728 0.515
H -1.242 0.947 2.771
H -2.744 0.273 2.117
H -2.070 1.760 1.436
H -0.724 -0.967 1.321
H -2.509 0.491 -0.632
H -2.398 -1.235 -0.286
H -1.142 -1.178 -2.312
H -0.650 0.496 -2.049
H 2.672 0.445 -1.564
H 2.317 1.704 -0.365
H 1.240 1.477 -1.742
H 2.641 -1.458 0.116
H 2.537 -0.182 1.346
H 1.359 -1.509 1.328

23
transition state, 272 kJ/mol above the reactant
C -1.986 0.800 1.638
C -1.035 0.011 0.776
C -1.659 -0.486 -0.528
C -0.659 -0.483 -1.688
O 0.565 -1.016 -1.284
C 1.236 0.362 0.154
C 2.000 0.982 -0.867
C 1.875 -0.644 1.052
O 0.064 0.906 0.450
H -1.512 1.107 2.568
H -2.858 0.190 1.874
H -2.323 1.688 1.104
H -0.632 -0.828 1.337
H -2.512 0.148 -0.788
H -2.033 -1.497 -0.367
H -1.079 -1.047 -2.526
H -0.536 0.555 -2.035
H 1.481 -0.044 -1.512
H 3.074 0.890 -0.787
H 1.619 1.921 -1.243
H 2.666 -1.149 0.505
H 2.318 -0.103 1.891
H 1.188 -1.391 1.430

23
product, 75 kJ/mol relative to the reactant
C -1.748 0.550 1.759
C -0.909 0.015 0.618
C -1.742 -0.324 -0.607
C -0.893 -0.627 -1.831
O 0.109 -1.601 -1.557
C 1.368 0.668 0.183
C 2.107 1.167 -0.814
C 1.927 -0.192 1.275
O 0.051 1.025 0.260
H -1.135 0.726 2.641
H -2.532 -0.162 2.015
H -2.214 1.491 1.469
H -0.386 -0.884 0.933
H -2.407 0.512 -0.840
H -2.366 -1.187 -0.365
H -1.522 -1.023 -2.628
H -0.432 0.292 -2.193
H 0.934 -1.126 -1.419
H 3.170 0.992 -0.838
H 1.660 1.792 -1.571
H 3.012 -0.164 1.242
H 1.594 0.171 2.249
H 1.615 -1.232 1.180

Changing bonds at start, saddle and product (Å; atoms numbered as listed): O5–C6 1.42, 2.10, 3.12; C7–H18 1.09, 1.32, 2.65; O5–H18 2.71, 1.35, 0.96


C=C1CC(ON)C(N)=N1 → C=C1CC=C(N)N1.N=O

18
reactant, positions in Å
C -0.221 -2.624 0.219
C -0.384 -1.301 0.272
C 0.059 -0.370 1.383
C -0.072 1.014 0.751
O 1.150 1.670 0.406
N 1.984 0.908 -0.462
C -0.876 0.686 -0.489
N -1.368 1.689 -1.260
N -1.011 -0.566 -0.756
H -0.588 -3.184 -0.628
H 0.277 -3.153 1.018
H 1.065 -0.572 1.749
H -0.620 -0.449 2.231
H -0.573 1.738 1.392
H 1.412 0.626 -1.258
H 2.212 0.051 0.034
H -1.699 1.436 -2.174
H -0.929 2.589 -1.174

18
transition state, 214 kJ/mol above the reactant
C -0.142 -2.514 0.258
C -0.209 -1.188 0.330
C 0.030 -0.297 1.532
C -0.418 1.026 1.004
O 1.473 1.483 -0.195
N 1.734 0.493 -0.956
C -0.855 0.859 -0.294
N -1.407 1.796 -1.125
N -0.528 -0.366 -0.803
H -0.349 -3.025 -0.670
H 0.118 -3.098 1.127
H 1.088 -0.279 1.813
H -0.537 -0.623 2.405
H -0.522 1.926 1.587
H 0.575 -0.076 -1.290
H 2.266 -0.215 -0.420
H -1.376 1.541 -2.099
H -1.121 2.744 -0.950

18
product, 138 kJ/mol relative to the reactant
C 0.419 -2.351 0.300
C -0.151 -1.149 0.451
C -0.296 -0.335 1.723
C -0.658 1.033 1.198
O 2.239 1.420 -1.031
N 1.837 0.407 -1.559
C -0.890 0.935 -0.118
N -1.333 1.862 -1.053
N -0.711 -0.379 -0.567
H 0.451 -2.846 -0.660
H 0.823 -2.868 1.156
H 0.623 -0.350 2.307
H -1.086 -0.760 2.348
H -0.778 1.922 1.792
H -0.563 -0.589 -1.538
H 2.010 -0.399 -0.908
H -0.791 1.837 -1.907
H -1.326 2.798 -0.680

Changing bonds at start, saddle and product (Å; atoms numbered as listed): C4–O5 1.43, 2.28, 3.68; N6–H15 1.02, 1.33, 2.60; N9–H15 2.75, 1.24, 1.00